Addition, calculated reaction energy and barrier (electronic energies, gas phase; relative to separate molecules; closed-shell steps only; from a machine-learned potential)

(reaction energy, barrier; kcal/mol)
- FC1=C(S)CO1.S=C=NP1C=N1 → FC1(/C(S)=N/P2C=N2)OCC1=S: -7.8 ± 0.8, 33.0 ± 0.9
- CN(C)/C=C/N.O=C(F)NO → CN(C)[C@@H](C=N)[C@](O)(F)NO: -3.7 ± 0.8, 32.1 ± 0.8
- C=C=CC(=O)P.CC1SC=C1Cl → C=C=C[C@@H](P)O[C@@H]1SC(C)=C1Cl: -2.2 ± 0.8, 49.7 ± 0.9
- CC(=N)SN.O=C=CCC=O → CC(=N)SNC(=O)CCC=O: -37.4 ± 0.8, 41.6 ± 0.8
- ClC1(Br)C=CC1.SC1CCCP1 → Cl[C@@]1(Br)CC[C@H]1S[C@H]1CCCP1: -29.7 ± 0.8, 44.5 ± 0.9
- O=C=NNCBr.OC1(S)C=CC1 → O=C(/N=N/CBr)[C@@H]1CC[C@@]1(O)S: -23.8 ± 0.8, 29.6 ± 0.8
- BC(=C=O)OC.CC(=O)CBO → COC([BH2-]/[O+]=C(\C)CBO)=C=O: -9.5 ± 0.8, 0.6 ± 0.8
- C=C=CC(=O)P.CC1SC=C1Cl → C#C[C@@H](C(=O)P)[C@H]1S[C@H](C)[C@@H]1Cl: -23.7 ± 0.8, 33.5 ± 0.8
- S=C1CCNC1.SC1CN=CO1 → S[C@@H]1CN[C@@H](SC2=CCNC2)O1: -5.7 ± 0.8, 24.3 ± 0.8
- C=C(C)C(=O)S.C=NSC#CC → C=NS[C]C(C)OC(=S)C(=C)C: +13.2 ± 0.8, 33.8 ± 0.8
- C/C(O)=N/N.O=NCC#CO → CC(=O)N(N)/C(=C/O)CN=O: -49.2 ± 0.8, 36.3 ± 0.8
- C=CCC(=O)Cl.N=C1CNN1 → O=C(Cl)/C=C\CNC1CNN1: -5.1 ± 0.8, 46.3 ± 0.8
- C=C(N)CCN.CC1(F)CP1O → C[C@@]1(F)CP1OC[C@@H](N)CCN: -6.7 ± 0.8, 59.4 ± 0.8
- COC1=CCS1.NC1(F)CC1 → COC1(NC2(F)CC2)CCS1: -21.7 ± 0.8, 53.0 ± 0.8
- C=C(F)OC#N.CPC(N)N=O → CP/C(N)=N\OC(C)(F)OC#N: -56.1 ± 0.8, 29.1 ± 0.8
- C=C(C)C(=O)S.C=NSC#CC → C=C=C(OC(S)C(=C)C)SN=C: +11.4 ± 0.8, 55.0 ± 0.9
- CC(=O)CBr.CC(C)=C(C)O → C/C(O)=C(\C)CC(C)(O)CBr: -15.2 ± 0.8, 73.3 ± 0.8
- CC(O)CNBr.ClC1=CPCO1 → C[C@@H](O)CN(Br)[C@@H]1PCO[C@H]1Cl: -13.7 ± 0.8, 84.9 ± 0.8
- CC(Cl)=C1CC1.CNB(C)C=O → C=C(Cl)C1(C(O)B(C)NC)CC1: -26.9 ± 0.8, 23.5 ± 0.8
- C=C(S)[SiH2]C.CB(S)C(C)C → C[SiH2][C-](C)[SH+]SB(C)C(C)C: +17.8 ± 0.8, 39.8 ± 2.1
- N#C/N=C/S.NC1=C(F)CP1 → N=C(/N=C/S)C1(N)PC=C1F: -12.5 ± 0.8, 36.1 ± 0.8
- C/C=C(\S)C#N.S=C1SC1Cl → C/C=C(\S)C(=N)SC1=C(Cl)S1: +21.9 ± 0.8, 49.3 ± 0.8
- C#CC(=C)SN.C=C1NN2CC12 → C#C[C@@H](CCC1=NN2C[C@H]12)SN: -23.0 ± 0.8, 25.1 ± 0.9
- CN(C)/C=C/N.O=C(F)NO → C[N+](C)=C[C@@H](N)[C@@]([O-])(F)NO: +8.4 ± 0.8, 12.9 ± 0.8
- CCC1(Cl)C=N1.OC1C=C1CCl → CC[C@@]1(Cl)N[C@H]1O[C@H]1C=C1CCl: -25.1 ± 0.9, 42.5 ± 0.9